Calculated barriers (gas phase, no zero-point energy; relative to separate molecules; ±0.7 kcal/mol)

reaction, barrier (kcal/mol)
CC(=O)O.OCN=C=S>>CC(O)(O)OCN=C=S  37.7
CC(=O)O.OCN=C=S>>CC(O)OC(=S)/N=C/O  52.5
CC(=O)O.OCN=C=S>>CC(O)(O)C(=S)/N=C/O  60.5
CC(=O)CCN=C=S.CC(=O)O>>CC(=O)OC(C)(O)CCN=C=S  40.5
CC(=O)O.CS(=O)CN=C=S>>CC(=O)OC(=S)NCS(C)=O  18.7
CC(=O)O.CS(=O)CN=C=S>>C[S+](/C=N\[C-]=S)OC(C)(O)O  38.3
CC(=O)O.CS(=O)CN=C=S>>CC(=O)OS(C)=O.CN=C=S  69.3
CC(=O)O.CCN=C=S>>CCNC(=S)OC(C)=O  18.2
CC(=O)O.CCN=C=S>>CCN(C(C)=O)C(O)=S  47.1
CC(=O)O.CCN=C=S>>C=C(O)OC(=S)NCC  48.6
CC(=O)O.CCN=C=S>>C/C=N\C(=S)C(C)(O)O  60.0
CC(=O)O.CCN=C=S>>C/C=N/C(=S)C(C)(O)O  60.2
CC(=O)O.CCN=C=S>>CC/N=C(/S)CC(=O)O  73.3